Calculated reactions, lowest barriers found (gas phase, electronic energies; relative to the pair in contact; products in contact; ±0.5 kcal/mol)

product, reaction energy, barrier (kcal/mol)

Reactions of C=[N+]([O-])[O-].CC=N
C=C[NH-].C[N+](=O)[O-]	15	23
CC(N)O.[C-]#[N+][O-]	-37	61

* * *

Reactions of CP(C)[SiH2]O.[Cl-]
CPC.[O-][SiH2]Cl	-3	17
CP(C)[SiH]([O-])Cl.[H][H]	0	29